Calculated reactions, lowest barriers found (gas phase, no zero-point energy; reactants and products apart; machine-learned potential)

Reactions of C=CCC(N)=O.N=C1CC(=O)N1

| product | barrier (kJ/mol) | reaction energy (kJ/mol) |
|---|---|---|
| CC(CC(N)=O)OC1=NC(=N)C1 | 185 ± 4 | -2 ± 4 |
| CC(CC(N)=O)NC1=NC(=O)C1 | 189 ± 4 | -92 ± 4 |

* * *

Reactions of CC(=O)[C@H](S)[C@@]1(C)CO1

| product | barrier (kJ/mol) | reaction energy (kJ/mol) |
|---|---|---|
| C[C@]1([C@H]2S[C@]2(C)O)CO1 | 166 ± 3 | +38 ± 3 |
| C=C(CO)C(S)C(C)=O | 251 ± 3 | -25 ± 3 |
| C/C(O)=C(\S)C1(C)CO1 | 276 ± 3 | +22 ± 3 |
| C=C(O)[C@H](S)[C@@]1(C)CO1 | 307 ± 3 | +55 ± 3 |

* * *

Reactions of C[C@H]1CO[C@]1(C)/C=C\N

| product | barrier (kJ/mol) | reaction energy (kJ/mol) |
|---|---|---|
| C/C(=C/C=N)C(C)CO | 112 ± 3 | -40 ± 3 |
| C=C(/C=C\N)C(C)CO | 231 ± 9 | -17 ± 3 |
| C=CC.CC(=O)/C=C\N | 246 ± 3 | -27 ± 3 |
| C.CC1CO/C1=C/C=N | 280 ± 3 | +65 ± 3 |

* * *

Reactions of ClC1C2=C1C2.O=C1N(CCO)N2CP12

| product | barrier (kJ/mol) | reaction energy (kJ/mol) |
|---|---|---|
| O=C1N(CCO)N2C[C@]34C[C@@]3([C@@H]4Cl)P12 | 141 ± 10 | -401 ± 4 |